Computed reactions and barriers (gas phase, no zero-point energy; relative to separate molecules; products in contact; ±3 kJ/mol)

CN(C)C=[CH2:2].O=S(=O)(Cl)[CH3:1] → C[N+](C)=C[CH3:2].O=S([O-])(Cl)=[CH2:1] (hydrogen transfer between molecules): broken C1–H3; formed H3–C2; Ea = 101 kJ/mol   reaction energy 82 kJ/mol

CN(C)C=[CH2:3].C[S:1](=O)(Cl)=[O:2] → CN(C)/C=[CH:3]\[S:1](C)(=O)(Cl)[OH:2] (addition): broken C3–H4; formed S1–C3, O2–H4; Ea = 295 kJ/mol   reaction energy 195 kJ/mol

C=C[N:3](C)[CH3:4].C[S:1](=O)(Cl)=[O:2] → C=C[N:3](C)[S:1](C)(=O)(Cl)[O:2][CH3:4] (two become one): broken N3–C4; formed S1–N3, O2–C4; Ea = 445 kJ/mol   reaction energy 269 kJ/mol